Calculated reaction path (gas phase, electronic energies; ±0.7 kcal/mol)

Oc1cc(C2CC2)ccn1 → O=c1cc(C2CC2)cc[nH]1 (hydrogen shift)

19
reactant, positions in Å
O 2.512 0.566 -2.705
C 1.921 0.160 -1.561
N 2.666 -0.505 -0.698
C 2.062 -0.898 0.436
C 0.738 -0.646 0.729
C -0.040 0.061 -0.201
C 0.573 0.468 -1.373
C -1.464 0.385 0.037
C -2.333 -0.537 0.855
C -1.921 0.783 1.421
H 3.426 0.266 -2.648
H 2.684 -1.442 1.134
H 0.324 -0.993 1.665
H 0.039 1.017 -2.135
H -1.948 0.891 -0.786
H -1.868 -1.429 1.248
H -3.357 -0.658 0.538
H -2.663 1.563 1.492
H -1.168 0.792 2.195

19
transition state, 37.5 kcal/mol above the reactant
O 2.611 0.512 -2.725
C 1.826 0.263 -1.737
N 2.576 -0.411 -0.837
C 2.083 -0.837 0.333
C 0.767 -0.588 0.648
C -0.050 0.115 -0.271
C 0.476 0.546 -1.476
C -1.467 0.406 0.038
C -2.289 -0.561 0.856
C -1.882 0.748 1.449
H 3.372 -0.170 -1.817
H 2.751 -1.368 0.994
H 0.376 -0.933 1.592
H -0.119 1.085 -2.197
H -1.993 0.925 -0.749
H -1.793 -1.455 1.204
H -3.320 -0.693 0.568
H -2.635 1.513 1.568
H -1.105 0.749 2.199

19
product, 0.3 kcal/mol relative to the reactant
O 2.394 0.709 -2.882
C 1.851 0.335 -1.853
N 2.575 -0.375 -0.897
C 2.067 -0.826 0.283
C 0.773 -0.603 0.611
C -0.059 0.116 -0.309
C 0.470 0.557 -1.487
C -1.475 0.395 0.012
C -2.280 -0.555 0.866
C -1.871 0.772 1.420
H 3.540 -0.540 -1.135
H 2.753 -1.361 0.922
H 0.394 -0.971 1.551
H -0.127 1.104 -2.201
H -2.016 0.893 -0.779
H -1.781 -1.437 1.235
H -3.314 -0.698 0.594
H -2.623 1.537 1.531
H -1.085 0.791 2.161

Bond lengths, start to saddle to product (Å; atoms in order): O1–H11 0.96, 1.37, 2.43; N3–H11 2.23, 1.29, 1.01